Lowest calculated barriers found (gas phase, electronic energies; products apart; closed-shell steps only; ±0.8 kcal/mol)

reaction, barrier, reaction energy (kcal/mol)
CC(=O)OCC(F)CCO>>C=C(F)CCO.CC(=O)O  59  13
CC(=O)OCC(F)CCO>>CC(=O)OC/C=C\CO.F  65  17
CC(=O)OCC(F)CCO>>C=CC(F)COC(C)=O.O  70  13
CC(=O)OCC(F)CCO>>C=C(O)OCC(F)CCO  74  28
CC(=O)OCC(F)CCO>>C=C=O.OCCC(F)CO  76  39
CC(=O)OCC(F)CCO>>C=O.CC(=O)OCC(C)F  96  18
O=C(CCF)O/N=C/c1ccncc1>>N#Cc1ccncc1.O=C(O)CCF  38  -32
O=C(CCF)O/N=C/c1ccncc1>>C=CC(=O)O/N=C/c1ccncc1.F  60  12
O=C(CCF)O/N=C/c1ccncc1>>O/C(=C\CF)O/N=C/c1ccncc1  72  21
O=C(CCF)O/N=C/c1ccncc1>>O/N=C/c1ccncc1.O=C=CCF  75  34
O=C(CCF)O/N=C/c1ccncc1>>FCC[C@]12O[C@H]3C=NC=CC3=CN1O2  76  53
O=C(CCF)O/N=C/c1ccncc1>>O=C=CCF.O=NCc1ccncc1  81  52